Calculated reactions, lowest barriers found (gas phase, electronic energies; reactants and products apart; closed-shell steps only; machine-learned potential)

product, reaction energy, barrier (eV)

**BNC(=C)SC=C**
[BH2-]=NC(=C)/[S+]=C\C	2.17 ± 0.02	2.29 ± 0.02  ([1,5] hydrogen shift)
BN=C=C.CC=S	1.28 ± 0.02	2.65 ± 0.02
BN=C=C.C=CS	1.40 ± 0.02	2.88 ± 0.02
BNC#C.CC=S	1.72 ± 0.02	2.96 ± 0.02
B/N=C(/C)SC=C	-0.08 ± 0.02	3.03 ± 0.02  ([1,3] hydrogen shift)
BN1CCSC1=C	-0.68 ± 0.02	3.71 ± 0.02
**C/N=C1/CC[SiH](N)S1**
C/N=C/CC[Si](N)=S	0.36 ± 0.02	2.15 ± 0.03
**C#C[C@]1(F)C(=N)[C@@H]1C**
C=C=C(F)C(C)C#N	-1.76 ± 0.02	1.21 ± 0.03
C=C=C(F)C(=N)C=C	-1.12 ± 0.02	1.46 ± 0.02
**CC[C@]1(C)[C@H](C)N1CO**
C=O.CC[C@@]1(C)N[C@H]1C	0.75 ± 0.03	1.80 ± 0.03  (loss of formaldehyde)
CCC(C)(CC)/N=C/O	-1.01 ± 0.03	2.79 ± 0.09
C/C=C(/C)C(C)NCO	-0.38 ± 0.03	3.05 ± 0.03
C=CC(C)(CC)NCO	-0.20 ± 0.03	3.08 ± 0.03
**Cc1occc1Cl.N/N=C\Cl**
CC1=C(Cl)C[C@H]([C@H](Cl)N=N)O1	-0.04 ± 0.03	1.48 ± 0.03  (addition)
C[C@]1([C@@H](Cl)N=N)OC=C[C@@H]1Cl	0.05 ± 0.03	1.70 ± 0.03  (addition)
CC1=C(Cl)[C@H]([C@@H](Cl)N=N)CO1	0.08 ± 0.03	2.04 ± 0.03  (addition)
C[C@H]1O[C@H](/C(Cl)=N/N)C=C1Cl	-0.38 ± 0.03	2.13 ± 0.03  (addition)
C[C@]1([C@H](Cl)N=N)OC=C[C@@H]1Cl	0.05 ± 0.03	2.18 ± 0.03  (addition)
CC1=C(Cl)C(N/N=C\Cl)CO1	-0.21 ± 0.03	2.55 ± 0.03  (addition)
C[C@H]1OC=C[C@]1(Cl)N/N=C\Cl	-0.27 ± 0.03	2.74 ± 0.09  (addition)
C[C@]1(N/N=C\Cl)OC=C[C@@H]1Cl	-0.37 ± 0.03	2.80 ± 0.03  (addition)
**CCC(C)N(C)CON**
CCC(C)N(C)C=O.N	-2.30 ± 0.03	3.35 ± 0.03  (loss of ammonia)
**O=C/N=C/C(O)O**
O=CNCC(=O)O	-1.55 ± 0.02	1.61 ± 0.02
O=CN[C@H]1O[C@H]1O	0.14 ± 0.02	1.72 ± 0.02
O.O=C/C=N/C=O	0.61 ± 0.02	2.13 ± 0.02  (loss of water)
O=CNC=C(O)O	-0.65 ± 0.02	3.34 ± 0.02  ([1,3] hydrogen shift)
**CC(C)=C(F)CCC=S**
C=CSC(C)(C)C(=C)F	0.15 ± 0.03	1.33 ± 0.03  ([3,3] sigmatropic shift)
CC1(C)SCCC=C1F	-0.78 ± 0.03	2.43 ± 0.03
CC(C)=C(F)C/C=C/S	0.05 ± 0.03	2.58 ± 0.03  ([1,3] hydrogen shift)